Computed reactions, easiest found (electronic energies, gas phase; products apart; closed-shell steps only; machine-learned potential)

C#CC(=C)CC[SiH3]
- C=C=C1CC[SiH2]C1: Ea = 48.0 ± 0.5 kcal/mol; ΔE -22.6 ± 0.5 kcal/mol
- CC1=C=C[SiH2]CC1: Ea = 51.3 ± 0.5 kcal/mol; ΔE -12.8 ± 0.5 kcal/mol
- C=C1C=C[SiH2]CC1: Ea = 56.8 ± 0.5 kcal/mol; ΔE -42.2 ± 0.5 kcal/mol
- C#CC1(C)CC[SiH2]1: Ea = 63.7 ± 0.5 kcal/mol; ΔE -4.4 ± 0.5 kcal/mol
- C#C[C@@]1(C)C[C@H]1[SiH3]: Ea = 74.1 ± 2.1 kcal/mol; ΔE +5.2 ± 0.5 kcal/mol
CO[C@@H](C)[C@H](C)CCl
- C=C(C)C(C)OC.Cl: Ea = 60.5 ± 0.6 kcal/mol; ΔE +17.1 ± 0.6 kcal/mol  (loss of hydrogen chloride)
- C=CC(C)CCl.CO: Ea = 67.9 ± 0.6 kcal/mol; ΔE +19.7 ± 0.6 kcal/mol  (loss of methanol)
- CC[C@H](Cl)[C@H](C)OC: Ea = 77.7 ± 0.6 kcal/mol; ΔE -0.3 ± 0.6 kcal/mol
- C=O.CCC(C)CCl: Ea = 91.5 ± 2.1 kcal/mol; ΔE +11.6 ± 0.6 kcal/mol  (loss of formaldehyde)
C=C(N)P(S)COC(C)CN
- CC(N)=P(=S)COC(C)CN: Ea = 24.1 ± 0.8 kcal/mol; ΔE -0.4 ± 0.8 kcal/mol  ([1,4] hydrogen shift)
- CC(=N)P(S)COC(C)CN: Ea = 69.4 ± 0.8 kcal/mol; ΔE -2.2 ± 0.8 kcal/mol  ([1,3] hydrogen shift)
- CC(CN)OP(S)CC[C]N: Ea = 70.8 ± 0.8 kcal/mol; ΔE +12.8 ± 0.8 kcal/mol
- C[C@@H](CN)OC[C@]1(N)CP1S: Ea = 75.0 ± 2.1 kcal/mol; ΔE +1.4 ± 0.8 kcal/mol
- C=C(C)OCP(S)C(=C)N.N: Ea = 76.0 ± 0.8 kcal/mol; ΔE +12.0 ± 0.8 kcal/mol  (loss of ammonia)
O=C=C1[C@H]2C(=S)[C@@H]12
- O=C=C=CC=C=S: Ea = 30.8 ± 2.1 kcal/mol; ΔE -29.9 ± 0.5 kcal/mol
- O=C=C1C2=C(S)C12: Ea = 64.1 ± 0.5 kcal/mol; ΔE +25.6 ± 0.5 kcal/mol  ([1,3] hydrogen shift)
OCC(F)(CCl)C1=C[SiH2]1
- OCC(=C=C[SiH2]F)CCl: Ea = 38.0 ± 0.6 kcal/mol; ΔE -53.9 ± 0.6 kcal/mol
- C=O.F/C(CCl)=C1\C[SiH2]1: Ea = 51.5 ± 0.7 kcal/mol; ΔE +22.7 ± 0.6 kcal/mol  (loss of formaldehyde)
- F.O/C=C(\CCl)C1=C[SiH2]1: Ea = 60.8 ± 0.6 kcal/mol; ΔE +5.7 ± 0.6 kcal/mol  (loss of hydrogen fluoride)
- F.OC/C(=C\Cl)C1=C[SiH2]1: Ea = 63.4 ± 0.6 kcal/mol; ΔE +12.1 ± 0.6 kcal/mol  (loss of hydrogen fluoride)
- OCC1(F)C/C1=C\[SiH2]Cl: Ea = 64.8 ± 2.1 kcal/mol; ΔE -30.6 ± 0.6 kcal/mol
- F[C@@]1(CCl)CO[C@]12C[SiH2]2: Ea = 71.8 ± 0.7 kcal/mol; ΔE +9.5 ± 0.7 kcal/mol
- F[C@@]1(CCl)CO[C@@]12C[SiH2]2: Ea = 71.9 ± 0.7 kcal/mol; ΔE +9.6 ± 0.6 kcal/mol
- F[C@@]1(CCl)CO[C@H]2[SiH2][C@@H]21: Ea = 78.6 ± 0.6 kcal/mol; ΔE +26.3 ± 0.7 kcal/mol
C[C@@H]1N[C@@H](C)[C@](C)(O)O1
- CC(=O)[C@H](C)N[C@@H](C)O: Ea = 48.7 ± 0.6 kcal/mol; ΔE +5.1 ± 0.6 kcal/mol
- C.C[C@@H]1N[C@@H](C)C(=O)O1: Ea = 85.8 ± 0.7 kcal/mol; ΔE +0.6 ± 0.6 kcal/mol  (loss of methane)